Calculated reaction energies (electronic energies, gas phase; products apart; closed-shell steps only; ±0.7 kcal/mol)

From C/N=C(/O)[C@@H](N)[C@H](C)C=O
* CNC(=O)[C@@H](N)[C@H](C)C=O, reaction energy -17.4 kcal/mol


From C=C1[C@@H](C)C[C@]1(N)CCC
* C=CC(C)CC(=N)CCC, reaction energy -7.2 kcal/mol
* C=C(C(=N)CCC)C(C)C, reaction energy -9.9 kcal/mol
* C=C.C=C1[C@@H](C)C[C@@]1(C)N, reaction energy 25.5 kcal/mol